Easiest reactions found, calculated (gas phase, no zero-point energy; reactants and products apart; from a machine-learned potential)

reaction, reaction energy, barrier (kcal/mol)
C=C(C)CCCl.C=CC=C >> C=CC(C)CC(=C)CCCl  -19.9 ± 0.7  36.4 ± 0.7
C=C(C)CCCl.C=CC=C >> C=C[C@H](C)[C@H](CCl)C(=C)C  -19.8 ± 0.7  46.5 ± 2.1
C=C(C)CCCl.C=CC=C >> C=C(CCCl)CC/C=C\C  -20.1 ± 0.7  48.1 ± 2.1
C=C(C)CCCl.C=CC=C >> C=CC1CCC(=C)CC1.Cl  -23.6 ± 0.7  64.6 ± 0.7
C=C(C)CCCl.C=CC=C >> C=CCCC(CCl)C(=C)C  -20.1 ± 0.7  76.1 ± 0.7
C=CC=C.OCCCl >> C=CC(C)OCCCl  -13.3 ± 0.6  53.9 ± 0.6
C=CC=C.OCCCl >> C=CCCOCCCl  -11.0 ± 0.6  56.8 ± 0.6
C=CC=C.OCCCl >> C=CC(O)CCCCl  -21.9 ± 0.6  85.8 ± 0.6
C=CC=C.CC(Cl)CC#N >> CC(Cl)CC1=NCC=CC1  -22.9 ± 0.7  30.5 ± 0.7
C=CC=C.CC(Cl)CC#N >> C=CCCN=C=CC(C)Cl  +10.2 ± 0.7  48.1 ± 0.7
C=CC=C.CC(Cl)CC#N >> C/C=C\C[C@H](C#N)[C@@H](C)Cl  -22.0 ± 0.7  49.7 ± 2.1
C=CC=C.CC(Cl)CC#N >> C=C=CC/N=C/CC(C)Cl  +13.9 ± 0.7  57.9 ± 0.7
C=CC=C.CC(Cl)CC(=O)O >> C=CCCOC(=O)CC(C)Cl  -12.0 ± 0.8  39.4 ± 0.8
C=CC=C.CC(Cl)CC(=O)O >> C=CCCO/C(O)=C\C(C)Cl  +16.1 ± 0.8  51.7 ± 0.8
C=CC=C.CC(Cl)CC(=O)O >> C=C=CCO[C@H](O)C[C@H](C)Cl  +26.1 ± 0.8  72.5 ± 0.8
C=CC=C.CC(=O)OC(C)Cl >> C[C@H](Cl)O[C@@]1(C)CC=CCO1  -7.9 ± 0.8  36.2 ± 0.8
C=CC=C.CC(=O)OC(C)Cl >> C=CCCOC(=C)OC(C)Cl  +13.9 ± 0.8  51.4 ± 0.8
C=CC=C.ClCCC1CC1 >> C=C[C@H](C)[C@H](Cl)CC1CC1  -23.2 ± 0.7  54.5 ± 2.1
C=CC=C.ClCCC1CC1 >> C/C=C\CC1(CCCl)CC1  -22.5 ± 0.7  61.1 ± 0.7
C=CC=C.CC#CCCCl >> CC1=C(CCCl)CC=CC1  -56.1 ± 0.7  26.6 ± 0.7
C=CC=C.CC#CCCCl >> C=C=C(CCCl)C(C)C=C  -19.6 ± 0.7  39.5 ± 0.7
C=CC=C.CC#CCCCl >> C=C=CC/C(=C/C)CCCl  -19.6 ± 0.7  44.8 ± 0.7
C=CC(C)Cl.C=CC=C >> C[C@H](Cl)[C@@H]1CC=CCC1  -44.6 ± 0.6  22.5 ± 0.6
C=CC(C)Cl.C=CC=C >> C[C@H](Cl)[C@H]1CC=CCC1  -44.6 ± 0.6  24.4 ± 0.6
C=CC(C)Cl.C=CC=C >> C=CC(CCl)C/C=C\C  -20.1 ± 0.6  53.2 ± 0.7